Calculated reactions, lowest barriers found (gas phase, no zero-point energy; products apart; closed-shell steps only)

Reactions of CN(O)CC1(C)C=NO1

| product | barrier (kcal/mol) | reaction energy (kcal/mol) | kind |
|---|---|---|---|
| C#N.CC(=O)CN(C)O | 39.6 ± 2.1 | -38.8 ± 0.6 | retro-[2+2] cycloaddition |
| C/C(=C\N=O)CN(C)O | 40.1 ± 0.6 | 2.3 ± 2.1 | ring opening |
| C/N=C/C1(C)C=NO1.O | 60.3 ± 0.6 | -23.1 ± 0.6 | loss of water |
| CC(/C=N\O)/C=[N+](/C)[O-] | 61.4 ± 0.7 | -14.2 ± 0.6 |  |
| C=NCC1(C)C=NO1.O | 62.1 ± 0.6 | -20.8 ± 0.6 | loss of water |
| [C-]#[N+]OC(C)CN(C)O | 80.3 ± 0.6 | 20.6 ± 0.6 |  |
| CN[C@H](O)[C@@]1(C)C=NO1 | 89.8 ± 0.7 | -35.3 ± 0.6 |  |

Reactions of Cc1ccc(/C=C\C(=O)O)cc1

| product | barrier (kcal/mol) | reaction energy (kcal/mol) | kind |
|---|---|---|---|
| CC1=CC(O)/C(=C\C=C=O)C=C1 | 60.9 ± 0.5 | 47.6 ± 0.5 | [1,5] shift of a group |
| C=Cc1ccc(C)cc1.O=C=O | 63.4 ± 0.5 | -6.1 ± 0.5 | loss of carbon dioxide |